Computed barriers for different R in [R]C1CC(=O)NC1=O (gas phase, no zero-point energy; closed-shell steps only; lowest routes found; from a machine-learned potential)

R = cyanomethyl: N#CCC1CC(=O)NC1=O → N#CCC(=C=O)CC(N)=O

barrier, kcal/mol
C[Si](C)(C)C1CC(=O)NC1=O → C[Si](C)(C)C(=C=O)CC(N)=O: 79.7 ± 0.8
O=C1CC([SiH3])C(=O)N1 → NC(=O)CC([SiH3])=C=O: 81.6 ± 0.6
N#CC1CC(=O)NC1=O → N#CC(=C=O)CC(N)=O: 82.6 ± 0.6
C=CC1CC(=O)NC1=O → C=CC(=C=O)CC(N)=O: 83.6 ± 0.6
O=C1CC(c2cccs2)C(=O)N1 → NC(=O)CC(=C=O)c1cccs1: 83.7 ± 0.8
CC(=O)C1CC(=O)NC1=O → CC(=O)C(=C=O)CC(N)=O: 83.9 ± 0.7
CC(C)(C)C1CC(=O)NC1=O → CC(C)(C)C(=C=O)CC(N)=O: 84.2 ± 0.8
COC(=O)C1CC(=O)NC1=O → COC(=O)C(=C=O)CC(N)=O: 84.2 ± 0.8
O=C1CC(C(=O)O)C(=O)N1 → NC(=O)CC(=C=O)C(=O)O: 85.2 ± 0.7
O=C1CC(B(O)O)C(=O)N1 → NC(=O)CC(=C=O)B(O)O: 85.2 ± 0.7
CC(C)C1CC(=O)NC1=O → CC(C)C(=C=O)CC(N)=O: 85.7 ± 0.7
CCC1CC(=O)NC1=O → CCC(=C=O)CC(N)=O: 85.7 ± 0.6
NC(=O)C1CC(=O)NC1=O → NC(=O)CC(=C=O)C(N)=O: 86.0 ± 0.7
O=C1CCC(=O)N1 → NC(=O)CC=C=O: 86.2 ± 0.5
CC1CC(=O)NC1=O → CC(=C=O)CC(N)=O: 86.2 ± 0.6
CSC1CC(=O)NC1=O → CSC(=C=O)CC(N)=O: 86.9 ± 0.7
O=C1CC(c2ccc(F)cc2)C(=O)N1 → NC(=O)CC(=C=O)c1ccc(F)cc1: 87.1 ± 1.0
O=C1CC(C(F)(F)F)C(=O)N1 → NC(=O)CC(=C=O)C(F)(F)F: 87.3 ± 0.8
O=C1CC(CCl)C(=O)N1 → NC(=O)CC(=C=O)CCl: 87.5 ± 0.6
O=C1CC(OC(F)(F)F)C(=O)N1 → NC(=O)CC(=C=O)OC(F)(F)F: 87.8 ± 0.8
COC1CC(=O)NC1=O → COC(=C=O)CC(N)=O: 88.2 ± 0.6
CS(=O)(=O)C1CC(=O)NC1=O → CS(=O)(=O)C(=C=O)CC(N)=O: 88.5 ± 0.8
O=C1CC(C(F)F)C(=O)N1 → NC(=O)CC(=C=O)C(F)F: 88.6 ± 0.7
N#CCC1CC(=O)NC1=O → N#CCC(=C=O)CC(N)=O: 90.0 ± 0.7
O=C1CC(F)C(=O)N1 → NC(=O)CC(F)=C=O: 90.1 ± 0.6
COCC1CC(=O)NC1=O → COCC(=C=O)CC(N)=O: 90.2 ± 0.7
CC(=O)OC1CC(=O)NC1=O → CC(=O)OC(=C=O)CC(N)=O: 90.8 ± 0.8